Computed reactant, transition state and product (gas phase, no zero-point energy; ±0.6 kcal/mol)

ONC1(F)CCSC1 → F.O/N=C1\CCSC1 (loss of hydrogen fluoride)

16
reactant, positions in Å
O -2.273 -0.380 1.181
N -1.090 -1.113 0.848
C -0.056 -0.196 0.487
F 0.230 0.670 1.554
C -0.399 0.669 -0.706
C 0.899 1.352 -1.102
S 2.186 0.069 -0.975
C 1.225 -0.963 0.176
H -2.927 -0.763 0.593
H -0.826 -1.565 1.719
H -1.180 1.379 -0.445
H -0.749 0.020 -1.509
H 1.130 2.173 -0.430
H 0.878 1.718 -2.125
H 1.784 -1.132 1.094
H 0.987 -1.913 -0.294

16
transition state, 44.8 kcal/mol above the reactant
O -2.344 -0.416 0.761
N -1.086 -1.062 0.861
C -0.179 -0.452 0.112
F 0.301 0.450 1.920
C -0.427 0.675 -0.816
C 0.921 1.371 -0.948
S 2.142 0.033 -1.078
C 1.179 -1.073 -0.004
H -2.949 -1.090 1.079
H -0.585 -0.692 1.795
H -1.221 1.312 -0.439
H -0.734 0.248 -1.776
H 1.114 1.967 -0.059
H 0.987 1.984 -1.842
H 1.620 -1.179 0.981
H 1.081 -2.049 -0.478

16
product, -6.6 kcal/mol relative to the reactant
O -2.259 -0.436 0.502
N -0.945 -0.835 0.764
C -0.100 -0.131 0.124
F -0.729 -2.832 2.484
C -0.423 0.969 -0.844
C 0.912 1.543 -1.318
S 2.085 0.160 -1.291
C 1.367 -0.423 0.266
H -2.780 -1.047 1.030
H -0.743 -2.119 1.866
H -1.065 1.717 -0.381
H -0.979 0.536 -1.676
H 1.263 2.326 -0.647
H 0.866 1.943 -2.327
H 1.788 0.136 1.104
H 1.564 -1.482 0.411

Changing bonds at start, saddle and product (Å; atoms numbered as listed): N2–H10 1.02, 1.12, 1.70; C3–F4 1.40, 2.08, 3.64; F4–H10 2.48, 1.45, 0.94


CC(N)NCC(O)O → CC(N)NCC=O.O (loss of water)

20
reactant, positions in Å
C -1.429 -1.685 0.612
C -1.122 -0.681 -0.489
N -2.347 0.017 -0.839
N -0.170 0.352 -0.115
C 1.157 -0.130 0.236
C 2.099 1.059 0.234
O 1.730 1.850 1.346
O 2.001 1.775 -0.957
H -2.171 -2.410 0.277
H -1.825 -1.161 1.482
H -0.535 -2.232 0.902
H -0.671 -1.215 -1.337
H -2.180 0.634 -1.622
H -3.070 -0.637 -1.107
H -0.556 0.890 0.652
H 1.211 -0.627 1.209
H 1.484 -0.834 -0.531
H 3.141 0.745 0.324
H 2.175 2.695 1.248
H 1.057 1.752 -1.174

20
transition state, 45.4 kcal/mol above the reactant
C -1.457 -1.644 0.618
C -1.101 -0.636 -0.463
N -2.289 0.126 -0.801
N -0.099 0.341 -0.057
C 1.210 -0.211 0.257
C 2.171 0.948 0.467
O 1.878 1.813 1.423
O 1.886 1.963 -0.745
H -2.222 -2.335 0.260
H -1.845 -1.122 1.493
H -0.589 -2.233 0.909
H -0.670 -1.172 -1.318
H -2.106 0.728 -1.592
H -3.052 -0.490 -1.049
H -0.447 0.856 0.746
H 1.238 -0.816 1.170
H 1.541 -0.830 -0.578
H 3.221 0.674 0.328
H 1.747 2.508 0.254
H 0.966 1.690 -0.972

20
product, +6.0 kcal/mol relative to the reactant
C -1.437 -1.606 0.440
C -0.867 -0.478 -0.406
N -1.935 0.441 -0.749
N 0.149 0.324 0.270
C 1.381 -0.364 0.564
C 2.249 0.441 1.490
O 1.876 1.430 2.068
O 0.516 2.027 -1.958
H -2.178 -2.170 -0.127
H -1.923 -1.189 1.322
H -0.664 -2.304 0.753
H -0.366 -0.906 -1.286
H -1.607 1.115 -1.431
H -2.717 -0.058 -1.149
H -0.241 0.743 1.109
H 1.259 -1.344 1.050
H 1.939 -0.548 -0.358
H 3.270 0.048 1.634
H 0.790 2.933 -1.816
H 0.486 1.622 -1.071

Changing bonds at start, saddle and product (Å; atoms numbered as listed): C6–O8 1.39, 1.61, 4.17; O7–H19 0.96, 1.37, 4.30; O8–H19 2.39, 1.15, 0.96


CC[C@@H](OC)[C@H](N)Cl → CCC(C=N)OC.Cl (loss of hydrogen chloride)

20
reactant, positions in Å
C 0.328 -1.495 1.824
C -0.523 -0.978 0.671
C 0.207 0.020 -0.220
O -0.577 0.326 -1.358
C -0.257 -0.466 -2.479
C 0.477 1.339 0.489
N -0.722 2.046 0.715
Cl 1.700 2.276 -0.538
H -0.210 -2.255 2.388
H 0.594 -0.702 2.520
H 1.253 -1.944 1.457
H -0.826 -1.813 0.038
H -1.431 -0.504 1.040
H 1.171 -0.395 -0.531
H 0.765 -0.270 -2.815
H -0.952 -0.199 -3.269
H -0.363 -1.532 -2.261
H 1.015 1.185 1.418
H -1.229 2.163 -0.153
H -0.559 2.947 1.138

20
transition state, 23.2 kcal/mol above the reactant
C 0.411 -1.601 1.806
C -0.572 -1.164 0.729
C -0.030 -0.062 -0.181
O -0.932 0.244 -1.221
C -0.617 -0.409 -2.442
C 0.256 1.190 0.565
N -0.324 2.283 0.233
Cl 2.584 2.680 0.557
H 0.005 -2.440 2.366
H 0.621 -0.803 2.517
H 1.358 -1.915 1.369
H -0.822 -2.007 0.084
H -1.509 -0.815 1.169
H 0.943 -0.370 -0.586
H 0.354 -0.076 -2.815
H -1.392 -0.140 -3.152
H -0.607 -1.493 -2.316
H 0.957 1.221 1.386
H -0.914 2.283 -0.587
H 0.093 3.138 0.596

20
product, +9.9 kcal/mol relative to the reactant
C 0.582 -1.667 1.616
C -0.460 -1.172 0.622
C 0.074 -0.111 -0.342
O -0.866 0.207 -1.343
C -0.852 -0.691 -2.434
C 0.413 1.164 0.378
N -0.065 2.307 0.104
Cl 1.220 4.246 2.040
H 0.173 -2.467 2.229
H 0.912 -0.878 2.289
H 1.460 -2.059 1.101
H -0.820 -2.010 0.025
H -1.325 -0.757 1.140
H 0.999 -0.485 -0.805
H 0.130 -0.703 -2.915
H -1.593 -0.336 -3.144
H -1.111 -1.706 -2.130
H 1.120 1.093 1.202
H -0.707 2.247 -0.684
H 0.576 3.526 1.129

Bond lengths, start to saddle to product (Å; atoms in order): C6–Cl8 1.85, 2.76, 3.59; N7–H20 1.01, 1.02, 1.72; Cl8–H20 2.89, 2.53, 1.33